Isomers, calculated energies in kcal/mol (electronic energies, gas phase; best shapes found; machine-learned potential, ±0.6 kcal/mol)

C=C1C[C@@H](C)[C@@]1(CC)N=N ≈ C=CC(CC)(N=N)C(=C)C < CC[C@@]1(N=N)[C@@H]2CC[C@@]21C
0, 0, 9

---

C/N=C\CO/C(C)=N\O < CN1CCOC1(C)N=O < C=C(N=O)N(C)CCO < CN1CC[N+](=O)C1(C)[O-]
0, 2, 17, 19

---

C/C=C\C(Cl)=C(/C)Cl < CC1=C(Cl)[C@@H](Cl)[C@H]1C < C[C@@H]1C=C(Cl)[C@]1(C)Cl < C[C@]1(Cl)[C@H](Cl)[C@H]2C[C@H]21 < C[C@@H]1/C(=C/Cl)[C@]1(C)Cl
0, 2, 4, 10, 19

---

CC(=S)NC=C(C)C < CC(C)=C/N=C(\C)S < C=C(S)/N=C/C(C)C < CC1(C)C=NC1(C)S
0, 10, 17, 22

---

CC1CCNCS1 < C=NCCC(C)S < C=NCCCCS
0, 15, 18

---

CC1(N=C=O)CNC=C1F < CC1=C(F)C(OC#N)NC1 < C[C@@]12CN=C[C@]1(F)N2C=O
0, 17, 18